Easiest reactions found, calculated (gas phase, electronic energies; from a machine-learned potential, ±0.02 eV)

**CC1(O)C(F)=C1S**
- C/C(O)=C(\F)[C]S: barrier 0.63 eV; ΔE -0.36 eV  (ring opening)
- C/C(O)=C(/S)[C]F: barrier 0.91 eV; ΔE +0.10 eV  (ring opening)
- C/C(O)=C(\S)[C]F: barrier 1.07 eV; ΔE +0.04 eV  (ring opening)
- CC1=C(F)C1(O)S: barrier 2.38 eV; ΔE +0.01 eV  ([1,3] shift of a group)